Loss of ammonia, calculated barrier and reaction energy (gas phase, no zero-point energy; products apart; closed-shell steps only; machine-learned potential, ±0.03 eV)

barrier, reaction energy in eV
CN/C(O)=C(\C)ON>>CNC(=O)C(C)=O.N  0.46  -2.75
C[C@H](O[C@@H](N)O)N(C)[C@@H](N)O>>C[C@H](O[C@@H](N)O)N(C)C=O.N  1.73  -0.16
CC(=O)OC#C[SiH]1CN1N>>CC(=O)OC#C[SiH]1C=N1.N  2.49  -0.44
C=C1[C@@H](N)CS[C@H]1O>>C=C1C=CSC1O.N  2.90  0.49
CCC1(CNN)CO1>>CCC1(C=N)CO1.N  2.91  -0.57
CCC(C)(N)[SiH2]F>>C/C=C(\C)[SiH2]F.N  3.04  0.46
CC[C@H]1[C@H](N)C=C(C)[C@H]1O>>CCC1=CC=C(C)C1O.N  3.16  0.58
CN(N)C(=O)OCCF>>C=NC(=O)OCCF.N  3.19  0.08
CCC[C@H]1[C@H](S)C[C@]1(C)N>>C=C1C[C@@H](S)[C@@H]1CCC.N  3.25  0.86
NC/C=C/CBr>>C=C/C=C\Br.N  3.27  0.55
C=C(C)C(C)(N)OC(C)(C)O>>C=C(C)C(=C)OC(C)(C)O.N  3.53  0.61
C=C(Cl)C(N)(Br)CC>>C=C(Cl)/C(Br)=C/C.N  3.64  0.87